Isomers, calculated energies in kJ/mol (gas phase, no zero-point energy; best shapes found; from a machine-learned potential, ±3 kJ/mol)

OCC#Cc1ccccc1 < C(=C1/CO1)/c1ccccc1 < C=C=C=C1C=CC=CC1O < C1#C[C@@H]2C=CC=C[C@H]2OC1
0, 24, 153, 272

CS(=O)(=O)C#CCC(F)F < O=S1(=O)C/C1=C/CC(F)F < CS(=O)(O)=C=C=CC(F)F < C=S(=O)(O)C#CCC(F)F < CS(=O)(O)=C=C1CC1(F)F
0, 42, 158, 196, 255

CC1(F)CNCN1CO < CC1(F)CNCN(O)C1 < C=NCC(C)(F)CNO < CC(C)(F)CNCN=O
0, 117, 186, 198

CPNC(O)(S)OC(C)=O < CPC(S)(NO)OC(C)=O < CPC([S-])([NH2+]O)OC(C)=O
0, 199, 237

CC(=S)N(C)/C=C\Cl < C=C(S)N(C)/C=C\Cl < C=C([S-])/[N+](C)=C\CCl < C=C([S-])/[N+](C)=C/CCl < C=C([S-])[NH+](C)/C=C\Cl
0, 72, 119, 132, 148